Calculated reactions, lowest barriers found (gas phase, electronic energies; products apart; ±0.03 eV)

CCC(O)(ON)N(CN)CO

| product | reaction energy (eV) | barrier (eV) |
|---|---|---|
| CCC(=O)ON.NCNCO | 0.08 | 1.66 |
| C=O.CCC(O)(NCN)ON | 0.90 | 1.96 |
| CC.NCN(CO)C(=O)ON | -0.30 | 3.52 |